Reactions found by calculation (electronic energies, gas phase; products apart; ±2 kJ/mol)

N[N:2]1C/C(=C\[NH2:1])C(Cl)C1 → N[NH+:2]1C/C(=C\[NH-:1])C(Cl)C1 ([1,5] hydrogen shift): broken N1-H3; formed N2-H3; reaction energy +180 kJ/mol, barrier 197 kJ/mol

N/C=C1/C(Cl)C[N:2]([NH2:3])[CH2:1]1 → N/C=C1/C(Cl)C[N:2]=[CH:1]1.[NH3:3] (loss of ammonia): broken C1-H4, N2-N3; formed N3-H4; reaction energy -74 kJ/mol, barrier 287 kJ/mol

O=C=CC1=N[O:1][CH2:2]1 → O=C=CC(N=[O:1])=[CH2:2] (ring opening): broken O1-C2; reaction energy -15 kJ/mol, barrier 156 kJ/mol

O=[C:1]=CC1=[N:2]OC1 → O=[C:1]1C=C2CO[N:2]21 (ring closure (ring of 4)): formed C1-N2; reaction energy +155 kJ/mol, barrier 157 kJ/mol

O=C=C[C:1]1=[N:2][O:3][CH2:4]1 → O=C=C[C:1]#[N:2].[O:3]=[CH2:4] (retro-[2+2] cycloaddition): broken C1-C4, N2-O3; reaction energy -132 kJ/mol, barrier 248 kJ/mol

O=C=[CH:1]C1=[N:2]OC1 → O=C=[C:1]=C1CO[NH:2]1 ([1,3] hydrogen shift): broken C1-H3; formed N2-H3; reaction energy +83 kJ/mol, barrier 294 kJ/mol

O=[C:1]=C[C:2]1=NO[CH2:3]1 → O=[C:1]1C=[C:2]=NO[CH2:3]1 ([1,3] shift of a group): broken C2-C3; formed C1-C3; reaction energy +94 kJ/mol, barrier 318 kJ/mol